Calculated reaction path (electronic energies, gas phase; ±0.7 kcal/mol)

COCC(NO)=C1CCC1 → COC/C(=[NH+]/[O-])C1CCC1 ([1,4] hydrogen shift)

Reactant (Å):
C 0.452 -3.051 -1.918
O 0.882 -1.886 -1.251
C -0.093 -1.429 -0.327
C 0.456 -0.242 0.395
N 1.656 -0.544 1.068
O 2.452 0.595 1.338
C -0.183 0.927 0.443
C -1.540 1.357 -0.091
C -1.509 2.518 0.941
C -0.015 2.216 1.227
H 1.246 -3.345 -2.599
H 0.263 -3.864 -1.211
H -0.461 -2.863 -2.490
H -0.319 -2.233 0.384
H -1.015 -1.156 -0.846
H 2.210 -1.176 0.501
H 2.502 1.080 0.504
H -2.360 0.648 0.001
H -1.496 1.713 -1.122
H -2.139 2.312 1.802
H -1.742 3.508 0.557
H 0.280 2.109 2.268
H 0.656 2.933 0.750

Transition state (Å), 30 kcal/mol above it:
C 0.337 -3.389 -1.497
O 0.931 -2.220 -0.977
C -0.020 -1.394 -0.345
C 0.645 -0.158 0.150
N 1.958 -0.150 0.309
O 2.468 1.087 0.404
C 0.076 1.133 0.245
C -1.365 1.474 -0.150
C -1.398 2.529 0.983
C -0.058 1.988 1.537
H 1.114 -3.943 -2.014
H -0.082 -4.008 -0.699
H -0.458 -3.138 -2.204
H -0.491 -1.930 0.491
H -0.815 -1.106 -1.041
H 2.535 -0.875 -0.092
H 1.399 1.591 -0.045
H -2.077 0.663 0.013
H -1.505 1.855 -1.161
H -2.247 2.472 1.659
H -1.314 3.546 0.608
H -0.176 1.382 2.436
H 0.728 2.719 1.715

Product (Å), at -6 kcal/mol:
C 0.379 -3.440 -1.109
O 1.014 -2.213 -0.816
C 0.081 -1.188 -0.581
C 0.802 0.068 -0.216
N 2.099 0.037 -0.103
O 2.848 1.020 0.224
C 0.103 1.342 0.063
C -1.430 1.443 -0.103
C -1.449 2.373 1.130
C -0.077 1.792 1.538
H 1.161 -4.172 -1.281
H -0.244 -3.765 -0.272
H -0.242 -3.354 -2.003
H -0.602 -1.477 0.231
H -0.537 -1.017 -1.472
H 2.549 -0.858 -0.296
H 0.610 2.143 -0.481
H -1.922 0.497 0.124
H -1.814 1.826 -1.046
H -2.274 2.271 1.829
H -1.359 3.418 0.833
H -0.193 0.928 2.193
H 0.679 2.456 1.943

Bond lengths, start to saddle to product (Å; atoms in order): O6-H17 0.97, 1.26, 2.60; C7-H17 2.69, 1.43, 1.09


CC#CC1(C(C)(F)Cl)CC1 → C=C[C@@H](C#CC)[C@@](C)(F)Cl

Reactant (Å):
C -0.482 -1.029 3.259
C -0.419 -0.662 1.847
C -0.377 -0.351 0.682
C -0.331 0.010 -0.712
C 0.506 1.231 -1.029
C 1.935 1.141 -0.563
F 0.505 1.421 -2.390
Cl -0.269 2.682 -0.319
C -0.339 -1.107 -1.736
C -1.551 -0.244 -1.558
H -0.533 -2.112 3.372
H 0.402 -0.676 3.786
H -1.358 -0.594 3.733
H 1.966 1.037 0.518
H 2.470 2.037 -0.861
H 2.396 0.267 -1.022
H 0.249 -0.958 -2.627
H -0.360 -2.110 -1.340
H -2.407 -0.658 -1.049
H -1.761 0.482 -2.327

Transition state (Å), 67 kcal/mol above it:
C -1.068 -0.269 3.519
C -0.806 -0.174 2.088
C -0.578 -0.081 0.899
C -0.249 0.022 -0.459
C 0.671 1.122 -0.893
C 2.109 0.854 -0.516
F 0.590 1.271 -2.255
Cl 0.166 2.699 -0.191
C -0.366 -1.357 -2.709
C -0.749 -1.008 -1.397
H -1.186 -1.306 3.825
H -0.239 0.158 4.079
H -1.972 0.275 3.788
H 2.187 0.764 0.564
H 2.739 1.670 -0.863
H 2.423 -0.081 -0.980
H 0.274 -0.739 -3.314
H -0.896 -2.170 -3.181
H -1.328 -1.755 -0.865
H -1.480 -0.083 -1.476

Product (Å), at 0 kcal/mol:
C -0.960 -0.299 3.429
C -0.851 -0.116 1.985
C -0.771 0.059 0.795
C -0.686 0.236 -0.657
C 0.461 1.190 -1.018
C 1.842 0.729 -0.634
F 0.416 1.403 -2.375
Cl 0.139 2.779 -0.261
C 0.010 -1.469 -2.443
C -0.633 -1.124 -1.330
H -1.032 -1.356 3.679
H -0.087 0.110 3.934
H -1.843 0.205 3.813
H 1.902 0.614 0.445
H 2.567 1.469 -0.960
H 2.051 -0.227 -1.109
H 0.607 -0.778 -3.017
H -0.066 -2.484 -2.808
H -1.224 -1.871 -0.816
H -1.599 0.741 -0.990

Bond lengths, start to saddle to product (Å; atoms in order): C4-C9 1.51, 2.64, 2.57; C10-H20 1.08, 1.18, 2.13; C4-H20 2.21, 1.60, 1.09


CC1(S)CC=C(N=O)S1 → CC12CC/C(=N/[O-])[S+]1S2

Reactant (Å):
C 1.240 -1.359 -1.228
C 0.104 -0.614 -0.546
S -1.432 -1.134 -1.387
C 0.270 0.917 -0.596
C -0.427 1.472 0.600
C -0.548 0.574 1.593
N -1.090 0.939 2.844
O -1.046 0.041 3.671
S 0.041 -1.041 1.246
H 1.100 -2.435 -1.153
H 2.186 -1.095 -0.759
H 1.278 -1.088 -2.283
H -2.263 -0.416 -0.619
H -0.101 1.311 -1.542
H 1.336 1.163 -0.520
H -0.754 2.496 0.709

Transition state (Å), 36 kcal/mol above it:
C 1.246 -1.441 -1.280
C 0.159 -0.644 -0.603
S -1.492 -0.942 -1.274
C 0.306 0.878 -0.585
C -0.821 1.236 0.374
C -0.617 0.467 1.552
N -1.187 0.812 2.773
O -0.915 0.039 3.692
S 0.106 -1.041 1.232
H 1.045 -2.508 -1.218
H 2.208 -1.234 -0.811
H 1.293 -1.162 -2.332
H -1.692 0.543 -0.214
H 0.154 1.280 -1.584
H 1.275 1.192 -0.187
H -1.174 2.253 0.495

Product (Å), at 19 kcal/mol:
C 1.480 -1.283 -1.195
C 0.215 -0.672 -0.644
S -1.298 -1.626 -0.938
C 0.141 0.850 -0.700
C -0.828 1.348 0.373
C -0.739 0.367 1.500
N -1.294 0.559 2.724
O -1.482 -0.466 3.409
S -0.231 -1.167 1.027
H 1.504 -2.356 -1.024
H 2.357 -0.820 -0.742
H 1.513 -1.109 -2.270
H -1.849 1.349 -0.013
H -0.146 1.173 -1.699
H 1.144 1.228 -0.493
H -0.593 2.356 0.708

Changing bonds at start, saddle and product (Å; atoms numbered as listed): S3-H13 1.34, 1.83, 3.16; S3-S9 3.02, 2.97, 2.28; C5-H13 2.90, 1.26, 1.09